Lowest calculated barriers found (electronic energies, gas phase; products apart, ions in contact; closed-shell steps only; from a machine-learned potential)

**CC(=O)OC(=[NH2+])C=C=O**

| product | barrier (kJ/mol) | reaction energy (kJ/mol) | kind |
|---|---|---|---|
| CC(=O)[NH2+]C(=O)C=C=O | 136 ± 3 | 105 ± 3 | [1,3] shift of a group |
| CC(=O)OC([NH3+])=C=C=O | 297 ± 3 | 170 ± 3 | [1,3] hydrogen shift |
| CC(=O)OC(=[NH2+])C#CO | 440 ± 3 | 149 ± 3 |  |

**CC[SiH2]C(C)(O)OCN**

| product | barrier (kJ/mol) | reaction energy (kJ/mol) | kind |
|---|---|---|---|
| CC[SiH2]C(C)=O.NCO | 193 ± 3 | 37 ± 3 |  |
| CC/[SiH]=C(\C)O.NCO | 281 ± 3 | 160 ± 3 |  |
| C.CC[SiH2]C(=O)OCN | 325 ± 3 | -32 ± 3 | loss of methane |

**CO[C@@]1(C)C[C@H](/N=C/CF)C1**

| product | barrier (kJ/mol) | reaction energy (kJ/mol) | kind |
|---|---|---|---|
| CC1=CC(/N=C/CF)C1.CO | 305 ± 3 | 92 ± 3 | loss of methanol |
| CO[C@@]12C[C@H](CF)N[C@@H](C1)C2 | 429 ± 3 | -38 ± 3 |  |

**CSCNOCOC#N**

| product | barrier (kJ/mol) | reaction energy (kJ/mol) | kind |
|---|---|---|---|
| C=O.C[S+]1CN1.N#C[O-] | 139 ± 3 | 78 ± 3 |  |
| CSCN1OCOC1=N | 260 ± 3 | -73 ± 3 |  |
| CSC=N.N#COCO | 266 ± 3 | -101 ± 3 |  |

**CN[C@@H]1[C@H](C(C)C)CS[C@H]1S**

| product | barrier (kJ/mol) | reaction energy (kJ/mol) | kind |
|---|---|---|---|
| CN[C@@H](C=S)[C@@H](CS)C(C)C | 170 ± 3 | 86 ± 3 |  |

**COC1(C(C)C)CC1**

| product | barrier (kJ/mol) | reaction energy (kJ/mol) | kind |
|---|---|---|---|
| CC(C)=C1CC1.CO | 328 ± 1 | 100 ± 1 | loss of methanol |
| CC(C)C1=CC1.CO | 336 ± 1 | 167 ± 1 | loss of methanol |
| C.CC1CCCC1=O | 392 ± 8 | -125 ± 1 | loss of methane |

**CCC(C)(C)C(C)(N)CC**

| product | barrier (kJ/mol) | reaction energy (kJ/mol) | kind |
|---|---|---|---|
| C.CCC(=N)C(C)(C)CC | 341 ± 9 | 30 ± 3 | loss of methane |
| C.C=C(CC)C(C)(N)CC | 371 ± 9 | 64 ± 3 | loss of methane |
| CCC(C)=N.CCC(C)C | 396 ± 3 | 38 ± 3 |  |
| C=C(N)CC.CCC(C)C | 414 ± 3 | 56 ± 3 |  |

**CC(=C=O)CC(C)(Cl)CO**

| product | barrier (kJ/mol) | reaction energy (kJ/mol) | kind |
|---|---|---|---|
| C[C@H]1C[C@](C)(Cl)COC1=O | 192 ± 3 | -121 ± 3 |  |
| CC(=C=O)C/C(C)=C/O.Cl | 227 ± 3 | 76 ± 3 | loss of hydrogen chloride |
| C=C(CO)CC(C)=C=O.Cl | 234 ± 3 | 99 ± 3 | loss of hydrogen chloride |
| C[C@H]1C[C@](C)(Cl)CO1.[C-]#[O+] | 272 ± 3 | -37 ± 3 | loss of carbon monoxide |
| C/C(C=O)=C\C(C)(Cl)CO | 295 ± 3 | -1 ± 3 | [1,3] hydrogen shift |
| C=O.CC(=C=O)CC(C)Cl | 413 ± 3 | 95 ± 3 | loss of formaldehyde |